Easiest reactions found, calculated (gas phase, no zero-point energy; relative to the pair in contact; products in contact; closed-shell steps only; machine-learned potential)

reaction, barrier, reaction energy (kJ/mol)
C=[O+]C.COCC(N)=O>>C=O.COCC(=[NH2+])OC  197 ± 3  -65 ± 3
N#CCCC(N)=O.O=N[O-]>>NC(=O)CON=O.[CH2-]C#N  271 ± 3  183 ± 3
N#CCCC(N)=O.O=N[O-]>>C=C(N)[O-].N#CCON=O  381 ± 9  248 ± 3
CC(=O)Nc1ccc(Cl)cc1.O=N[O-]>>CC(=O)NN=O.[O-]c1ccc(Cl)cc1  300 ± 4  53 ± 4
CC(=O)NBr.O=[N+]=O>>C/C(=[NH+]/Br)OON=O  135 ± 2  91 ± 2
CC(=O)NBr.O=[N+]=O>>C/C(=N/Br)O[N+](=O)O  266 ± 2  184 ± 2